Calculated reactions (electronic energies, gas phase)

C/C=N/[C@@:1]1([SH:2])[C@@](C)(CC)[S:3]1>>C/C=N/[C:1](C(C)(CC)[SH:3])=[S:2]
broken C1–S3, S2–H4; formed S3–H4
Ea = 26.0 ± 0.7 kcal/mol

C/[CH:1]=N/[C@:2]1(S)S[C@:3]1(C)[CH2:4]C>>C[CH2:1]/N=[C:2](/S)S/[C:3](C)=[CH:4]\C
broken C2–C3, C4–H5; formed C1–H5
Ea = 47.8 ± 0.8 kcal/mol

C/C=N/[C@]1(S)[S:1][C@@:2]1(CC)[CH3:3]>>C/C=N/C(S)([SH:1])[C:2](CC)=[CH2:3]
broken S1–C2, C3–H4; formed S1–H4
Ea = 58.7 ± 0.7 kcal/mol

C/C=N/[C@]1(S)[S:1][C@:2]1(C)[CH2:3]C>>C/C=N/C(S)([SH:1])/[C:2](C)=[CH:3]\C
broken S1–C2, C3–H4; formed S1–H4
Ea = 59.7 ± 0.7 kcal/mol

C/C=N/[C@:1]1([SH:2])S[C@:3]1(C)CC>>C/C=N/[C:1](S[CH:3](C)CC)=[S:2]
broken C1–C3, S2–H4; formed C3–H4
Ea = 68.4 ± 0.7 kcal/mol

CC[C@@]1(C)S[C@@]1(S)/[N:2]=C/[CH3:1]>>CC[C@@]1(C)S[C@@]1(S)[NH:2]C=[CH2:1]
broken C1–H3; formed N2–H3
Ea = 73.9 ± 0.7 kcal/mol

C=C1OC([S-])=C(C)[NH+:1]=[N:2]1>>C=C1OC(=S)C(C)=[N:1][NH:2]1
broken N1–H3; formed N2–H3
Ea = 50.8 ± 0.6 kcal/mol

CC1=[C:3]([S-])[O:2]C(=[CH2:1])N=[NH+]1>>CC1=[C:3]([S-])[CH2:1]C(=[O:2])N=[NH+]1
broken O2–C3; formed C1–C3
Ea = 52.7 ± 0.8 kcal/mol

C=C1N=[NH+:2][C:1](C)=C([S-])O1>>C=C1N=[N:2][CH:1](C)C(=S)O1
broken N2–H3; formed C1–H3
Ea = 55.7 ± 0.6 kcal/mol

C[C:2]1=C([S-])OC(=[CH2:1])N=[NH+]1>>C[C:2]12NN=C(OC1=S)[CH2:1]2
formed C1–C2
Ea = 57.3 ± 2.1 kcal/mol